Isomers by computed energy, kcal/mol (gas phase, electronic energies; best shapes found; ±0.6 kcal/mol)

NOC1CC(=S)C(=O)O1  0.0
O=C1NOC(O)CC1=S  3.6
ONC1(O)OC=CC1=S  8.5
O[C@@]12NO[C@@H](CC1=S)O2  10.5
O[C@@]12NO[C@@H](C=C1S)O2  19.0
O[C@]12O[C@@H]3C[C@@]1(S)N2O3  21.6